Computed reactions, easiest found (gas phase, no zero-point energy; products apart; ±0.6 kcal/mol)

From COC(=S)N(C=O)CO
  C=O.COC(=S)/N=C/O   activation energy 31.6 kcal/mol; ΔE 33.7 kcal/mol
  C=O.CO/C(S)=N\C=O   activation energy 39.3 kcal/mol; ΔE 39.0 kcal/mol
  C=O.CO/C(S)=N/C=O   activation energy 51.8 kcal/mol; ΔE 31.9 kcal/mol
  COC(=S)/N=C/OCO   activation energy 52.1 kcal/mol; ΔE 15.9 kcal/mol
  CSC(=O)N(C=O)CO   activation energy 54.0 kcal/mol; ΔE -14.2 kcal/mol